Calculated reactions, lowest barriers found (electronic energies, gas phase; products apart; ±0.02 eV)

reaction, reaction energy, barrier (eV)
O=COC/C=C/[SiH3]>>C=CC([SiH3])OC=O,0.19,2.01
O=COC/C=C/[SiH3]>>C=CC[SiH3].O=C=O,-0.84,2.33
O=COC/C=C/[SiH3]>>O=CO[C@@H]1C[C@H]1[SiH3],0.29,2.69
O=COC/C=C/[SiH3]>>C=C=C[SiH3].O=CO,0.97,2.87
O=COC/C=C/[SiH3]>>OC/C=C/[SiH3].[C-]#[O+],0.52,3.07
O=COC/C=C/[SiH3]>>O=C/C([SiH3])=C\CO,0.47,3.63
CCC1=NC(=O)CB1>>C=C1N=C(CC)BO1,-1.10,1.61
CCC1=NC(=O)CB1>>CCC1=NC(O)=CB1,0.37,2.87
CCC1=NC(=O)CB1>>CCC(=N)BC=C=O,0.19,3.39
CO/C(C(O)=C=N)=C(\C)N>>CO/C(C(C)=N)=C(\O)C=N,-0.92,0.99
CO/C(C(O)=C=N)=C(\C)N>>CO/C(C(=O)C=N)=C(\C)N,-1.30,1.61
CO/C(C(O)=C=N)=C(\C)N>>CO/C(=C(\O)C#N)C(C)N,-1.03,1.97
CO/C(C(O)=C=N)=C(\C)N>>CO[C@@]1(C(C)=N)C(=N)[C@H]1O,0.58,2.30